Calculated reaction energies (electronic energies, gas phase; relative to separate molecules; products apart, ions in contact; closed-shell steps only; ±0.03 eV)

C=CCC#CO.C[C@@H]1C(=S)[C@@H]1Cl

| product | reaction energy (eV) |
|---|---|
| C=CCC(=C=O)S[C@@H]1[C@@H](C)[C@H]1Cl | -2.74 |


COC1=C(C)SCC1N

| product | reaction energy (eV) |
|---|---|
| CO/C(C(C)=S)=C(/C)N | +0.18 |
| CO[C@@]12N[C@@H]1CS[C@H]2C | +0.37 |
| C=C1SCC=C1OC.N | +0.40 |
| C=C(N)C(OC)C(C)=S | +0.52 |
| CO/C=C(\C)SCC=N | +0.68 |
| CO/C(C=N)=C(\C)SC | +0.66 |


C=CN(O)SCC

| product | reaction energy (eV) |
|---|---|
| C/C=[N+](\[O-])SCC | -0.27 |
| C=CN=O.CCS | +0.71 |
| CCSN1OC1C | +0.03 |


OC(CNCl)C1=CCCC1

| product | reaction energy (eV) |
|---|---|
| C=N.Cl.O=CC1=CCCC1 | +0.17 |
| Cl.N=CC(O)C1=CCCC1 | -0.58 |
| ClNCC1OC12CCCC2 | +0.48 |
| ClN/C=C/C1=CCCC1.O | +0.38 |


C[C@@]1(O)ON[C@@H]1CS

| product | reaction energy (eV) |
|---|---|
| CC(=O)C(CS)NO | -0.43 |


CC1OCN1C.F/C=C1/CC=N1

| product | reaction energy (eV) |
|---|---|
| C=[N+]1COC1C.F/C=C1/CC[N-]1 | +2.06 |